Computed reactions and their energies (gas phase, no zero-point energy; reactants and products apart; closed-shell steps only; ±0.7 kcal/mol)

Reactions of CC/C(=N/CCO)C1CN1
- CC/C(CC=N)=N/CCO: ΔE -17.2 kcal/mol
- CCC(=C\CN)/N=C/CO: ΔE -12.0 kcal/mol
- CCC(=C\NC)/N=C/CO: ΔE -9.1 kcal/mol


Reactions of OC(F)(F)F.c1cnccn1
- FC1C=NC=CN1.O=C(F)F: ΔE 18.1 kcal/mol


Reactions of C=C(C=S)SC.CC1CNC1=S
- CS/C(C)=C/SSC1=NCC1C: ΔE -13.9 kcal/mol  (addition)
- CS[C@](C)(C=S)SC1=NC[C@@H]1C: ΔE -5.7 kcal/mol  (addition)
- CS[C@](C)(C=S)SC1=NC[C@H]1C: ΔE -5.5 kcal/mol  (addition)
- CS/C(=C/S)CCC1CNC1=S: ΔE -20.6 kcal/mol  (addition)


Reactions of CC/N=C(/[SiH3])N=C=O
- C/C=N/C([SiH3])=N\C=O: ΔE 14.6 kcal/mol  ([1,5] hydrogen shift)
- CCN1[SiH2]/C1=N\C=O: ΔE 13.3 kcal/mol
- CCNC(=[SiH2])N=C=O: ΔE 20.1 kcal/mol  ([1,3] hydrogen shift)
- CC/N=C1/[SiH2]N1C=O: ΔE 18.2 kcal/mol
- C=N/C([SiH3])=N\C(C)=O: ΔE 13.7 kcal/mol  ([1,5] shift of a group)
- C=C.N=C([SiH3])N=C=O: ΔE 23.1 kcal/mol  (loss of ethylene)
- O=C1CCNC([SiH3])=N1: ΔE -8.9 kcal/mol